[R]CC(=O)O with ozone ([3+2] cycloaddition): calculated barriers for 6 substituents R (gas phase, electronic energies; relative to separate molecules; lowest routes found; ±0.8 kcal/mol)

R = 2-thienyl: O=C(O)Cc1cccs1.O=[O+][O-] → OC1(Cc2cccs2)OOOO1

| R | barrier (kcal/mol) | reaction energy (kcal/mol) |
|---|---|---|
| propynyl | 27 | +17 |
| 2-thienyl | 27 | +17 |
| 4-pyridyl | 32 | +17 |
| difluoromethyl | 29 | +19 |
| acetoxy | 29 | +19 |
| methylsulfonyl | 33 | +20 |